Calculated reaction path (gas phase, electronic energies; ±0.7 kcal/mol)

C#CC([SiH3])(NC=C)SN=C → C=CNC([SiH3])=C=CCN=S ([3,3] sigmatropic shift)

Reactant (Å):
C 1.71 2.12 -1.47
C 1.08 1.35 -0.79
C 0.28 0.44 0.02
Si -1.22 1.44 0.67
N 1.10 -0.09 1.09
C 0.56 -1.01 1.99
C 1.25 -1.98 2.60
S -0.28 -1.00 -1.02
N -1.11 -0.15 -2.22
C -1.60 -0.81 -3.19
H 2.27 2.80 -2.06
H -2.11 0.55 1.42
H -0.69 2.50 1.54
H -1.93 2.01 -0.48
H 2.04 -0.33 0.77
H -0.48 -0.85 2.21
H 2.29 -2.16 2.38
H 0.77 -2.60 3.33
H -1.51 -1.89 -3.30
H -2.14 -0.26 -3.95

Transition state (Å), 21 kcal/mol above it:
C 0.62 1.40 -2.14
C 0.60 1.06 -0.94
C 0.10 0.37 0.16
Si -1.35 1.26 1.00
N 0.95 -0.45 0.86
C 0.68 -0.98 2.11
C 1.42 -1.92 2.72
S -1.29 -0.96 -1.06
N -1.53 -0.07 -2.42
C -0.45 0.00 -3.19
H 0.90 2.15 -2.85
H -2.19 0.29 1.74
H -0.80 2.22 1.97
H -2.09 1.95 -0.06
H 1.70 -0.88 0.34
H -0.19 -0.56 2.61
H 2.28 -2.36 2.24
H 1.16 -2.25 3.71
H 0.34 -0.74 -3.14
H -0.57 0.55 -4.12

Product (Å), at 5 kcal/mol:
C 0.32 0.92 -2.33
C 0.31 0.73 -1.03
C 0.14 0.47 0.25
Si -1.30 1.36 1.08
N 0.96 -0.40 0.95
C 0.86 -0.68 2.30
C 1.60 -1.58 2.96
S -1.54 -1.59 -1.66
N -1.67 -0.42 -2.70
C -0.43 0.00 -3.31
H 0.88 1.73 -2.77
H -2.21 0.37 1.68
H -0.80 2.24 2.15
H -1.97 2.14 0.03
H 1.64 -0.92 0.42
H 0.11 -0.10 2.82
H 2.36 -2.17 2.46
H 1.46 -1.72 4.01
H 0.21 -0.85 -3.56
H -0.66 0.57 -4.21

Changing bonds at start, saddle and product (Å; atoms numbered as listed): C3-S8 1.86, 2.28, 3.27; C1-C10 4.75, 2.05, 1.53


C=C(C)C1[BH-]2C1[S+]2C#CO → C=C(C)/C=C/BSC#CO

Reactant (Å):
C 0.68 2.45 -0.26
C 0.86 1.33 -0.98
C 0.65 1.29 -2.47
C 1.25 0.04 -0.34
B 0.98 -0.49 1.10
C 0.22 -1.07 -0.09
S -1.04 -0.15 0.84
C -1.70 -1.37 1.80
C -2.25 -2.20 2.48
O -2.77 -3.09 3.28
H 0.84 2.45 0.80
H 0.38 3.37 -0.73
H 0.37 2.27 -2.86
H 1.57 0.97 -2.97
H -0.13 0.58 -2.73
H 2.14 -0.39 -0.79
H 1.40 -0.74 2.18
H -0.06 -1.94 -0.65
H -3.56 -3.46 2.88

Transition state (Å), 15 kcal/mol above it:
C 0.70 2.46 -0.46
C 0.86 1.31 -1.11
C 0.67 1.18 -2.59
C 1.24 0.06 -0.38
B 0.76 -0.58 1.09
C 0.42 -1.10 -0.30
S -1.07 -0.11 1.15
C -1.74 -1.33 2.11
C -2.25 -2.20 2.77
O -2.73 -3.12 3.55
H 0.84 2.52 0.61
H 0.41 3.37 -0.98
H 0.38 2.13 -3.04
H 1.58 0.84 -3.07
H -0.11 0.45 -2.81
H 2.30 -0.18 -0.36
H 1.42 -0.82 2.04
H -0.32 -1.58 -0.92
H -3.54 -3.48 3.17

Product (Å), at -46 kcal/mol:
C 2.29 2.38 -1.43
C 1.19 1.61 -1.51
C 0.34 1.57 -2.74
C 0.81 0.79 -0.36
B -0.57 -0.82 0.97
C -0.27 -0.02 -0.30
S -2.04 -1.85 0.97
C -2.06 -2.56 2.50
C -2.17 -3.13 3.56
O -2.32 -3.67 4.74
H 2.89 2.39 -0.53
H 2.61 3.00 -2.25
H 0.74 2.23 -3.51
H 0.30 0.56 -3.15
H -0.68 1.87 -2.52
H 1.46 0.86 0.50
H 0.12 -0.78 1.94
H -0.92 -0.08 -1.16
H -1.90 -4.54 4.76

Changing bonds at start, saddle and product (Å; atoms numbered as listed): C4-B5 1.56, 1.68, 2.51; C6-S7 1.82, 2.30, 2.84


CCC(C)(C)/C(N)=N\O → CCC(C)(C)C(=N)NO ([1,3] hydrogen shift)

Reactant (Å):
C -1.66 -0.56 1.27
C -0.19 -0.20 1.34
C 0.54 -0.16 -0.02
C 1.92 0.47 0.15
C 0.74 -1.60 -0.50
C -0.25 0.66 -1.04
N -0.46 0.08 -2.29
N -0.67 1.86 -0.93
O -0.31 2.47 0.30
H -2.10 -0.63 2.26
H -1.82 -1.53 0.78
H -2.22 0.19 0.71
H -0.08 0.76 1.84
H 0.34 -0.93 1.96
H 2.49 -0.10 0.88
H 1.84 1.50 0.50
H 2.46 0.47 -0.79
H 1.28 -1.63 -1.45
H -0.20 -2.14 -0.62
H 1.33 -2.14 0.24
H -0.75 -0.88 -2.27
H -1.07 0.65 -2.86
H -0.70 3.34 0.19

Transition state (Å), 46 kcal/mol above it:
C -1.66 -0.67 1.28
C -0.23 -0.16 1.32
C 0.52 -0.25 -0.02
C 1.94 0.32 0.16
C 0.63 -1.70 -0.49
C -0.17 0.58 -1.06
N -0.38 0.29 -2.35
N -0.71 1.79 -0.94
O -0.08 2.70 -0.05
H -2.14 -0.51 2.25
H -1.71 -1.73 1.06
H -2.24 -0.14 0.53
H -0.21 0.88 1.65
H 0.35 -0.73 2.05
H 2.48 -0.29 0.89
H 1.91 1.35 0.51
H 2.48 0.29 -0.79
H 1.22 -1.76 -1.40
H -0.35 -2.14 -0.69
H 1.12 -2.29 0.28
H -0.61 -0.66 -2.59
H -0.87 1.56 -2.23
H -0.82 3.23 0.27

Product (Å), at 8 kcal/mol:
C -1.74 -0.61 1.17
C -0.31 -0.12 1.24
C 0.49 -0.25 -0.07
C 1.91 0.29 0.14
C 0.61 -1.72 -0.45
C -0.20 0.52 -1.20
N -0.42 0.11 -2.38
N -0.76 1.78 -0.91
O 0.09 2.66 -0.18
H -2.25 -0.45 2.12
H -1.79 -1.68 0.95
H -2.30 -0.09 0.39
H -0.29 0.92 1.56
H 0.24 -0.68 2.00
H 2.42 -0.32 0.89
H 1.91 1.32 0.48
H 2.48 0.24 -0.79
H 1.28 -1.86 -1.30
H -0.35 -2.17 -0.69
H 1.04 -2.27 0.39
H -0.15 -0.86 -2.49
H -0.97 2.23 -1.79
H -0.47 2.95 0.54

Bond lengths, start to saddle to product (Å; atoms in order): N7-H22 1.01, 1.36, 2.27; N8-H22 2.31, 1.32, 1.01